Calculated reactions, lowest barriers found (gas phase, electronic energies; reactants and products apart; from a machine-learned potential, ±0.8 kcal/mol)

reaction, barrier, reaction energy (kcal/mol)
ClC/C=C/c1ccccc1.O=[O+][O-] >> ClC[C@H]1OOO[C@@H]1c1ccccc1  0.5  -55.7
ClC/C=C/c1ccccc1.O=[O+][O-] >> ClC/C=C/[C@]12C=CC=C[C@H]1OOO2  12.4  -20.5
ClC/C=C/c1ccccc1.O=[O+][O-] >> ClC/C=C/C1=C[C@H]2OOO[C@H]2C=C1  12.6  -22.8
O/C=C/CCl.O=[O+][O-] >> O[C@H]1OOO[C@@H]1CCl  1.0  -59.8
ClC/C=C/c1cccs1.O=[O+][O-] >> ClC[C@H]1OOO[C@@H]1c1cccs1  0.8  -53.0
ClC/C=C/c1cccs1.O=[O+][O-] >> ClC/C=C/[C@]12OOO[C@H]1C=CS2  9.4  -33.9
F/C=C\CCl.O=COO >> F[C@H]1O[C@H]1CCl.O=CO  18.9  -54.4
F/C=C\CCl.O=COO >> O[C@H]1OO[C@H](CCl)[C@@H]1F  44.8  -16.3
F/C=C\CCl.O=COO >> OO[C@H](O)[C@@H](F)/C=C\Cl  51.3  -1.7
CC(=O)/C=C/CCl.O=COO >> CC(=O)[C@H](O)[C@H](CCl)OC=O  28.6  -77.3
CC(=O)/C=C\CCl.O=COO >> C/C(O)=C/C(CCl)OOC=O  26.8  -12.9